[1,3] hydrogen shift, calculated barrier (gas phase, electronic energies; closed-shell steps only; machine-learned potential)

(barrier; kJ/mol)
CC1(C(=N)CCN)CC1>>CC1(/C(N)=C/CN)CC1  291 ± 3
C[C@@H]1CC[C@H](CCN=S)C1>>C[C@@H]1CC[C@H](C/C=N/S)C1  218 ± 9
C/N=C(\C)C(C)=S>>C=C(S)/C(C)=N/C  253 ± 2
CCC(O)C(O)=C=C=O>>CCC(O)C(=O)C=C=O  136 ± 2
C=CC(=C)C(C)Br>>C=C/C(C)=C(\C)Br  359 ± 3
N[C@@H]1CC(=O)S[C@@H]1N>>N[C@@H]1C=C(O)S[C@@H]1N  324 ± 2
CP/C=C(O)\C(N)=N/O>>CP/C=C(/O)C(=N)NO  199 ± 3
CN[C@@H]1CC(=O)N[C@](C)(Br)O1>>CN[C@@H]1CC(O)=N[C@](C)(Br)O1  190 ± 3
C[C@@H]1CC[C@@H](PN)N1>>C[C@@H]1CC[C@@H]([P-]N)[NH2+]1  192 ± 2
C=C=NCS>>C=C=[NH+]C[S-]  173 ± 2